Calculated reactions (gas phase, electronic energies; ±0.03 eV)

C#C[C@H](C=C)O[C@@](C)([SiH3])SC

| product | barrier (eV) | kind |
|---|---|---|
| C#C[C@H](C=C)O[C@H](C)[SiH2]SC | 2.18 |  |
| C=C[C@@H]1O[C@](C)(SC)[SiH2]C1=C | 2.30 |  |
| C=C[C@H]1C=C[SiH2][C@@](C)(SC)O1 | 2.49 |  |
| C#C.C=C=COC(C)([SiH3])SC | 3.19 | loss of acetylene |